Calculated relative energies of isomers, kJ/mol (electronic energies, gas phase; best shapes found; from a machine-learned potential, ±2 kJ/mol)

CSC(C#N)CBr < CSCC(Br)C#N < [C-]#[N+]CC(Br)SC < CS[C@H]1C(=N)[C@@H]1Br
0, 5, 90, 160

CC1=CNC(Br)C1 < C[C@]1(Br)C[C@H]2N[C@H]21 < CC(C)(Br)C1C=N1
0, 135, 144

CC(S)(CN)/N=C\F < C/C(CN)=N\C(F)S < C/C(CN)=[NH+]\C(F)[S-]
0, 4, 63

C/C=C(\C)N=N < C/C=C(/C)N=N < CC1=NNC1C < CC1=[NH+][N-]C1C
0, 1, 23, 144